[1,6] hydrogen shift, calculated reaction energy and barrier (gas phase, no zero-point energy; closed-shell steps only; machine-learned potential)

reaction energy, barrier in kcal/mol
NC[N+]1(S[O-])N=N/C1=N\N → N=N[C-]1N=N[N+]1(CN)SO: 8 ± 1, 31 ± 1
C/C=C(\N=N)C(O)NC → C=[NH+]C(O)/C(=C/C)[N-]N: 44 ± 2, 54 ± 1
C=N/C(=N\C#CC)C(S)CN → [CH]/N=C(\N=C=CC)C(S)CN: 26 ± 1, 73 ± 2
C=C/C=C(\C)SCF → C/C=C/[C-](C)/[S+]=C/F: 38 ± 1, 87 ± 1